Reactions found by calculation (electronic energies, gas phase; relative to separate molecules; ±0.7 kcal/mol)

FC1=CC[C:3](=[O:4])[CH:2]1[NH2:1]>>FC1=CC[CH:3]([OH:4])[C:2]1=[NH:1]
broken N1-H5, C2-H6; formed C3-H6, O4-H5
activation energy 43.9 kcal/mol, reaction energy 2.9 kcal/mol

FC1=CC[C:2](=[O:3])C1[NH2:1]>>FC1=CC[C@@:2]2([OH:3])[C@@H]1[NH:1]2
broken N1-H4; formed N1-C2, O3-H4
activation energy 63.0 kcal/mol, reaction energy 20.8 kcal/mol

N[CH:1]1C(F)=C[CH2:3][C:2]1=O>>N/[CH:1]=C(F)/C=[CH:3]\[CH:2]=O
broken C1-C2, C3-H4; formed C2-H4
activation energy 68.2 kcal/mol, reaction energy 11.0 kcal/mol

NC1C(F)=C[CH2:2]C1=[O:1]>>NC1C(F)=C[CH:2]=C1[OH:1]
broken C2-H3; formed O1-H3
activation energy 76.9 kcal/mol, reaction energy 10.4 kcal/mol

O=C1C[CH:2]=[C:3](F)C1[NH2:1]>>O=C1C[CH2:2][C@:3]2(F)[C@H]1[NH:1]2
broken N1-H4; formed N1-C3, C2-H4
activation energy 82.4 kcal/mol, reaction energy 7.0 kcal/mol

N#CCC[c:1]1cc[cH:2]cc1.[CH2:3]=[PH:4]>>N#CCC[C@:1]12C=C[C@H:2](C=C1)[PH:4][CH2:3]2
formed C1-C3, C2-P4
activation energy 18.8 kcal/mol, reaction energy -6.4 kcal/mol

C([CH2:1]Cc1ccccc1)#[N:2].[CH2:3]=[PH:4]>>C(=[CH:1]Cc1ccccc1)=[N:2][PH:4][CH3:3]
broken C1-H5; formed N2-P4, H5-C3
activation energy 26.9 kcal/mol, reaction energy -7.2 kcal/mol

C([CH2:1]Cc1ccccc1)#[N:2].[CH2:3]=[PH:4]>>C(=[CH:1]Cc1ccccc1)=[N:2][CH2:3][PH2:4]
broken C1-H5; formed N2-C3, H5-P4
activation energy 37.0 kcal/mol, reaction energy 8.5 kcal/mol

C=[PH:3].c1ccc(CC[C:1]#[N:2])cc1>>C=[P:3]/[N:2]=[CH:1]/CCc1ccccc1
broken P3-H4; formed C1-H4, N2-P3
activation energy 52.3 kcal/mol, reaction energy -12.7 kcal/mol

C=[PH:3].N#CCC[c:1]1cccc[cH:2]1>>C=[P:3][C@H:2]1C=CC=C[C@@H:1]1CCC#N
broken P3-H4; formed C1-H4, C2-P3
activation energy 90.4 kcal/mol, reaction energy 8.1 kcal/mol